Calculated barriers for different R in [R][SiH2]Cl with aniline (addition) (gas phase, electronic energies; relative to separate molecules; lowest routes found; ±3 kJ/mol)

R = amino: N[SiH2]Cl.Nc1ccccc1 → N[Si@H](Cl)[C@@H]1C=C[C@@H](N)C=C1

| R | barrier relative to R = H (kJ/mol) | reaction energy (kJ/mol) |
|---|---|---|
| 2-thienyl | -10 | +21 |
| H | 0 | +27 |
| carbamoyl | -18 | +22 |
| carboxymethyl | -30 | +21 |
| acetyl | -22 | +23 |
| aminomethyl | +6 | +30 |
| mercapto | -25 | +24 |
| bromo | -29 | +19 |
| dimethylamino | -6 | +28 |
| fluoro | -12 | +22 |
| trifluoromethyl | -28 | +23 |
| fluoromethyl | -15 | +25 |
| silyl | -12 | +23 |
| cyano | -31 | +20 |
| oxiranyl | -10 | +25 |
| methylthio | -16 | +24 |
| amino | -3 | +28 |
(R = H: 187 kJ/mol)